[R]CS(=O)(=O)Cl with hydrazine: computed barriers against R (electronic energies, gas phase; reactants and products apart; lowest routes found; from a machine-learned potential, ±0.8 kcal/mol)

R = fluoromethyl: NN.O=S(=O)(Cl)CCF → Cl.NNS(=O)(=O)CCF

| R | barrier (kcal/mol) | reaction energy (kcal/mol) |
|---|---|---|
| difluoromethyl | 24.1 | -10.0 |
| phenoxy | 14.2 | -10.1 |
| cyano | 24.1 | -12.0 |
| cyclobutyl | 17.5 | -8.9 |
| aminomethyl | 17.0 | -7.9 |
| methylsulfonyl | 26.8 | -9.7 |
| trifluoromethoxy | 24.7 | -11.8 |
| fluoromethyl | 25.6 | -8.8 |